CN(C)CC=C=O with 5 partners: lowest calculated barriers found (gas phase, electronic energies; reactants and products apart; from a machine-learned potential, ±3 kJ/mol)

| partner | products | barrier (kJ/mol) | reaction energy (kJ/mol) |
|---|---|---|---|
| formic acid | CN(C)C/C=C(\O)OC=O | 46 | -55 |
| acetic acid | CC(=O)OC(=O)CCN(C)C | 63 | -105 |
| N,N-dimethylvinylamine | CC(OC#CCN(C)C)N(C)C | 127 | +49 |
| 1,3-butadiene | CN(C)CC1CC=CCC1=O | 142 | -201 |
| methylamine | CN.CN(C)CC#CO | 148 | +131 |